Computed reactions, easiest found (gas phase, no zero-point energy; products apart; closed-shell steps only; machine-learned potential)

Reactions of CC1=C2CSCN2CO1
- C=[N+]1CSC/C1=C(\C)[O-]: barrier 90 ± 3 kJ/mol   energy change 37 ± 3 kJ/mol
- C=C1N2COC1(C)SC2: barrier 194 ± 9 kJ/mol   energy change 17 ± 3 kJ/mol
- CC1OC=[N+]2CSC[C-]12: barrier 264 ± 3 kJ/mol   energy change 140 ± 3 kJ/mol
- C=C1C(C)OCN1C=S: barrier 269 ± 3 kJ/mol   energy change -18 ± 3 kJ/mol
- C=C1OCN=C1C[SH+][CH2-]: barrier 307 ± 3 kJ/mol   energy change 219 ± 3 kJ/mol
- C=C=C1CSCN1CO: barrier 353 ± 3 kJ/mol   energy change 86 ± 3 kJ/mol
Reactions of CC1(C)CBN(S)C1
- CC1(C)C[BH-]2S[NH+]2C1: barrier 203 ± 2 kJ/mol   energy change 25 ± 2 kJ/mol
- CC(C)(C)CB=NS: barrier 327 ± 2 kJ/mol   energy change 44 ± 2 kJ/mol
- CB1N(S)CC1(C)C: barrier 371 ± 2 kJ/mol   energy change 46 ± 2 kJ/mol
- CC(C)(C)CBN=S: barrier 510 ± 2 kJ/mol   energy change 129 ± 9 kJ/mol
Reactions of Cc1ccc(CCN)cc1
- C=Cc1ccc(C)cc1.N: barrier 278 ± 3 kJ/mol   energy change 55 ± 3 kJ/mol
- C=C1C=CC(C)=CC1.C=N: barrier 283 ± 3 kJ/mol   energy change 223 ± 3 kJ/mol
- CC1=CC=C2CCNC2C1: barrier 337 ± 3 kJ/mol   energy change 93 ± 3 kJ/mol
- CC1=C[C@@H]2NCC[C@H]2C=C1: barrier 367 ± 3 kJ/mol   energy change 120 ± 3 kJ/mol
- C[C@H]1C=C[C@]2(C=C1)C[C@@H]2N: barrier 374 ± 3 kJ/mol   energy change 166 ± 3 kJ/mol
- C=C1C=CC(CCN)C=C1: barrier 422 ± 3 kJ/mol   energy change 127 ± 3 kJ/mol
- C=N.Cc1ccc(C)cc1: barrier 427 ± 3 kJ/mol   energy change 93 ± 3 kJ/mol
- CC1=CCC(CCN)=C=C1: barrier 443 ± 3 kJ/mol   energy change 317 ± 3 kJ/mol
Reactions of C/C=C1\C[C@@H](CN)C[C@@H]1O
- CC[C@@]12C[C@@H](CN1)C[C@@H]2O: barrier 266 ± 3 kJ/mol   energy change -36 ± 3 kJ/mol
- C/C=C\CC(CN)CC=O: barrier 340 ± 3 kJ/mol   energy change 42 ± 3 kJ/mol
- C/C=C(/C=O)CC(C)CN: barrier 373 ± 3 kJ/mol   energy change 2 ± 3 kJ/mol